Loss of acetaldehyde: 10 computed examples (electronic energies, gas phase; products apart; closed-shell steps only; machine-learned potential)

reaction energy, barrier in kcal/mol
C[C@@H](O[SiH3])C(=O)[C@@H](O)[C@@H](C)O | CC(O[SiH3])/C(O)=C/O.CC=O | +23 ± 1 | 35 ± 1
C#CC(C)=C=C=C(C)C(C)O | C#C/C(C)=C\C#CC.CC=O | +5 ± 1 | 40 ± 1
C/C=C(N)/C(=C/C)C(C)O | CC=C=C(N)CC.CC=O | +29 ± 1 | 44 ± 1
CCOC1(C)C=N1 | CC1=NC1.CC=O | +5 ± 1 | 44 ± 1
CCOC1(C)C=N1 | CC1=CN1.CC=O | +39 ± 1 | 58 ± 1
C[C@@H](O)C(=C=O)[C@@H](C)Br | CC(Br)C=C=O.CC=O | +16 ± 1 | 62 ± 1
C#CC(C)=C=C=C(C)C(C)O | C#CC(C)=C=C=CC.CC=O | +16 ± 1 | 84 ± 1
CCO[C@@H](C)[C@@H](C)N | CC=O.CCC(C)N | +6 ± 1 | 90 ± 2
C=C(O)[C@@H](C)O[C@H](C)[C@H](C)O | C=C(O)C(C)OCC.CC=O | +15 ± 1 | 95 ± 1
CN[C@@](O)(C(C)=N)[C@H](C)O | CC=O.CNC(O)C(C)=N | +22 ± 1 | 95 ± 1